Computed reactions, easiest found (electronic energies, gas phase; products apart; closed-shell steps only; from a machine-learned potential)

**CC#CCNOC**
  CC#CC=N.CO   barrier 57.4 ± 0.5 kcal/mol, reaction energy -21.9 ± 0.5 kcal/mol
  C=O.CC#CCN   barrier 69.9 ± 0.5 kcal/mol, reaction energy -22.2 ± 0.5 kcal/mol
**CCC(=O)C(C)(/C=C\O)NC**
  CC[C@@]1(O)OC=C[C@@]1(C)NC   barrier 42.6 ± 0.8 kcal/mol, reaction energy -1.0 ± 0.8 kcal/mol
  CCC=O.CN/C(C)=C/C=O   barrier 46.0 ± 0.8 kcal/mol, reaction energy 9.1 ± 0.8 kcal/mol
  C.CCC(=O)/C(=C\C=O)NC   barrier 60.4 ± 0.8 kcal/mol, reaction energy 3.3 ± 0.8 kcal/mol
  C=N.CC/C(O)=C(C)/C=C\O   barrier 61.7 ± 0.8 kcal/mol, reaction energy 28.0 ± 0.8 kcal/mol
  C/N=C(C)\C=C/O.CC[C]O   barrier 67.5 ± 0.8 kcal/mol, reaction energy 71.7 ± 0.8 kcal/mol
  CCC(=O)C(C)(CC=O)NC   barrier 68.5 ± 0.8 kcal/mol, reaction energy -5.3 ± 0.8 kcal/mol
  CC=C=O.CN/C(C)=C/CO   barrier 77.5 ± 0.8 kcal/mol, reaction energy 29.0 ± 0.8 kcal/mol
  CCC(=O)[C@@]1(C)[C@@H](CO)N1C   barrier 84.2 ± 0.8 kcal/mol, reaction energy 10.8 ± 0.8 kcal/mol
**C=C=NSC**
  C=S.CC#N   barrier 26.9 ± 0.5 kcal/mol, reaction energy -10.0 ± 0.3 kcal/mol